Ring opening: 6 computed examples (electronic energies, gas phase; ±0.02 eV)

(barrier, reaction energy; eV)
Cl[C@@]12NCN(S1)[C@H](Br)O2>>[O-]C(Br)N1C[NH+]=C(Cl)S1  1.04  0.86
CCC1=C(N)NC1>>C=C(CC)C(=N)N  1.21  -1.05
C=CCCC1(S)CC=N1>>C=CCC/C(S)=N\C=C  1.42  -0.40
CN(O)C(=O)C1CC=N1>>C=C/N=C/C(=O)N(C)O  1.51  -0.24
C=CC1=C(F)CC1>>C=CC(=C)C(=C)F  1.60  -0.18
C=C1N=CC1O>>C=C=N/C=C\O  2.05  -0.34